Calculated reaction energies (gas phase, no zero-point energy; products apart; ±0.02 eV)

{
 "reactant": "CPCOC(F)P",
 "reactions_ev": [
  {
   "product": "CPCOC=P.F",
   "reaction_energy": 0.46,
   "type": "loss of hydrogen fluoride"
  },
  {
   "product": "CPCO.FC=P",
   "reaction_energy": 0.95
  },
  {
   "product": "C=PC.OC(F)P",
   "reaction_energy": 0.62
  },
  {
   "product": "C=[PH](C)OC(F)P",
   "reaction_energy": 0.08,
   "type": "[1,2] shift of a group"
  }
 ]
}


{
 "reactant": "C[C@@]1(C=O)CCC2=C[C@@H]21",
 "reactions_ev": [
  {
   "product": "CC1=COC2C=C2CC1",
   "reaction_energy": -0.02,
   "type": "[3,3] sigmatropic shift"
  },
  {
   "product": "C=C(C)C=O.C=C1C=C1",
   "reaction_energy": 1.25,
   "type": "retro-[4+2] cycloaddition"
  }
 ]
}


{
 "reactant": "COC(O)(NN)OC",
 "reactions_ev": [
  {
   "product": "CO.COC(=O)NN",
   "reaction_energy": -0.2,
   "type": "loss of methanol"
  },
  {
   "product": "COC(=O)OC.NN",
   "reaction_energy": -0.03
  },
  {
   "product": "CO.CO/C(O)=N/N",
   "reaction_energy": 0.42,
   "type": "loss of methanol"
  },
  {
   "product": "COC(=NN)OC.O",
   "reaction_energy": 0.68,
   "type": "loss of water"
  },
  {
   "product": "CO.CO/C(O)=N\\N",
   "reaction_energy": 0.69,
   "type": "loss of methanol"
  },
  {
   "product": "CNNC(O)(O)OC",
   "reaction_energy": -0.27
  }
 ]
}


{
 "reactant": "C[Si@@H]1NC[C@]1(N)O/C=C/Cl",
 "reactions_ev": [
  {
   "product": "C[SiH]1NCC1=N.O=CCCl",
   "reaction_energy": 0.33
  }
 ]
}